Computed reactions and their energies (gas phase, no zero-point energy; products apart; closed-shell steps only; machine-learned potential, ±0.6 kcal/mol)

From C/C(=N\O)C(C)N(C)O
→ C=NC(C)/C(C)=N/O.O: ΔE = -20.1 kcal/mol